Isomers, calculated energies in kJ/mol (electronic energies, gas phase; best shapes found; ±3 kJ/mol)

| isomer | energy |
|---|---|
| C=NCOC1=CSCON=C1 | 0 |
| C=NC[C@@H](N=O)C(=O)[C@H]1CS1 | 5 |
| C=NCO/C(=C/N=O)C1CS1 | 44 |
| CN1CO/C(=C2/CS2)C1N=O | 63 |